Computed reactant, transition state and product (gas phase, electronic energies; machine-learned potential, ±0.5 kcal/mol)

C[C@@H](N)[C@H]1N[C@@H]1F → C[C@@H](N)[C@@H]1C=N1.F (loss of hydrogen fluoride)

16
reactant, positions in Å
C -1.84 -0.17 -0.21
C -0.55 -0.30 0.57
N 0.05 -1.60 0.31
C 0.42 0.77 0.17
N 1.86 0.52 0.48
C 1.42 0.59 -0.89
F 1.78 1.70 -1.59
H -1.65 -0.32 -1.27
H -2.29 0.82 -0.07
H -2.57 -0.91 0.11
H -0.78 -0.15 1.64
H -0.58 -2.34 0.61
H 0.90 -1.69 0.85
H 0.08 1.79 0.29
H 2.32 1.38 0.73
H 1.50 -0.31 -1.48

16
transition state, 58.2 kcal/mol above the reactant
C -1.91 -0.21 -0.15
C -0.61 -0.34 0.61
N -0.02 -1.65 0.36
C 0.36 0.71 0.14
N 1.83 0.45 0.45
C 1.40 0.36 -0.80
F 2.24 2.12 -1.05
H -1.74 -0.37 -1.22
H -2.35 0.77 -0.01
H -2.63 -0.95 0.19
H -0.80 -0.16 1.68
H -0.67 -2.38 0.61
H 0.82 -1.77 0.92
H 0.04 1.74 0.15
H 2.36 1.45 0.08
H 1.75 -0.01 -1.74

16
product, 11.8 kcal/mol relative to the reactant
C -2.04 -0.41 -0.10
C -0.63 -0.14 0.40
N 0.13 -1.38 0.44
C 0.07 0.83 -0.53
N 1.59 0.91 -0.45
C 1.08 0.36 -1.46
F 3.32 1.20 1.59
H -2.00 -0.89 -1.08
H -2.61 0.51 -0.17
H -2.56 -1.08 0.59
H -0.69 0.35 1.39
H -0.36 -2.06 1.00
H 1.03 -1.24 0.86
H -0.43 1.77 -0.70
H 2.78 1.16 0.82
H 1.39 -0.12 -2.37

Changing bonds at start, saddle and product (Å; atoms numbered as listed): N5-H15 1.01, 1.19, 1.76; C6-F7 1.37, 1.96, 3.87; F7-H15 2.40, 1.32, 0.94